Computed reactions, easiest found (gas phase, no zero-point energy; products apart, ions in contact; ±0.5 kcal/mol)

# CC(O)=C=C(O)CO
1. CC(=O)/C=C(/O)CO; Ea = 39 kcal/mol   energy change -30 kcal/mol  ([1,3] hydrogen shift)
2. C/C(O)=C/C1(O)CO1; Ea = 41 kcal/mol   energy change -11 kcal/mol
3. CC#CC(=O)CO.O; Ea = 41 kcal/mol   energy change 3 kcal/mol  (loss of water)
4. C/C(O)=C\C(=O)CO; Ea = 43 kcal/mol   energy change -30 kcal/mol  ([1,3] hydrogen shift)
5. CC#C/C(O)=C/O.O; Ea = 65 kcal/mol   energy change 9 kcal/mol  (loss of water)
6. C=C=C=C(O)CO.O; Ea = 81 kcal/mol   energy change 24 kcal/mol  (loss of water)
7. CC(O)C1=C(O)CO1; Ea = 84 kcal/mol   energy change 8 kcal/mol
8. C.O=C=C=C(O)CO; Ea = 91 kcal/mol   energy change 4 kcal/mol  (loss of methane)

---

# C=C(Br)ON(N)Cl
1. C=C([O-])Br.[NH2+]=NCl; Ea = 5 kcal/mol   energy change -3 kcal/mol  (dissociation)
2. Br.C=C=O.N=NCl; Ea = 9 kcal/mol   energy change -19 kcal/mol
3. C=C(Br)ON=N.Cl; Ea = 11 kcal/mol   energy change -21 kcal/mol  (loss of hydrogen chloride)